Calculated barriers (gas phase, electronic energies)

**C/C(=C/SC#N)CO**
* C#N.C/C(C=S)=C\O, activation energy 189 ± 2 kJ/mol  (loss of hydrogen cyanide)
* C#N.C/C(C=S)=C/O, activation energy 200 ± 3 kJ/mol  (loss of hydrogen cyanide)
* C=C(C=S)CO.[C-]#[NH+], activation energy 232 ± 3 kJ/mol
* CC(C#N)(C=S)CO, activation energy 249 ± 9 kJ/mol  ([1,3] shift of a group)
* CC1(CSC#N)CO1, activation energy 283 ± 2 kJ/mol